Loss of carbon dioxide: 12 computed examples (electronic energies, gas phase; products apart; closed-shell steps only; from a machine-learned potential, ±0.7 kcal/mol)

(barrier, reaction energy; kcal/mol)
- CNC(=O)C(N)C(=O)O → CN/C(O)=C\N.O=C=O: 29, +26
- O=CP(CO)C(=O)O → O/C=P\CO.O=C=O: 32, -3
- COC/C(=N\O)NC(=O)O → COC/C(N)=N\O.O=C=O: 48, 0
- C=CC(N)C(=O)NCC(=O)O → C=CC(N)/C(O)=[NH+]/[CH2-].O=C=O: 52, +53
- O=CP(CO)C(=O)O → O=C=O.O=CPCO: 56, -3
- CNC(=O)C(N)CC(=O)O → CNC(=O)C(C)N.O=C=O: 77, -4
- CC(=O)C(N)C(=O)NCC(=O)O → CNC(=O)C(N)C(C)=O.O=C=O: 78, -5
- COCC(N)C(=O)NCC(=O)O → CNC(=O)C(N)COC.O=C=O: 78, -4
- NCC(=O)NCCC(=O)O → CCNC(=O)CN.O=C=O: 79, -3
- NC(Br)C(=O)NCC(=O)O → CNC(=O)C(N)Br.O=C=O: 79, -6
- NC(CC(=O)O)C(=O)NCC(F)(F)F → CC(N)C(=O)NCC(F)(F)F.O=C=O: 82, -4
- CC(N)C(=O)NCC(=O)O → CNC(=O)C(C)N.O=C=O: 83, -5